Loss of hydrogen chloride: 6 computed examples (gas phase, no zero-point energy; products apart; closed-shell steps only; from a machine-learned potential, ±0.4 kcal/mol)

(reaction energy; kcal/mol)
- C/C=C\CCl → C=CC=C.Cl: 15.4
- C/C(=C\CCl)CCl → C=CC(=C)CCl.Cl: 16.9
- CCC(Cl)(NC)NS → CC/C(=N\S)NC.Cl: 5.6
- ClC[C@H]1CCC[C@@H]1Cl → Cl.ClCC1=CCCC1: 17.5
- C/C(Cl)=C/O → C=C=CO.Cl: 37.6
- C=C(C)Cl → C#CC.Cl: 30.8